Substitution at carbon: 5 computed examples (electronic energies, gas phase; relative to the pair in contact; closed-shell steps only; ±0.7 kcal/mol)

(barrier; kcal/mol)
C=[N+]([O-])[O-].CSC(=O)C[Si](C)(C)C>>C=[N+]([O-])OC(=O)C[Si](C)(C)C.C[S-]  16
C=[N+]([O-])[O-].NCCO>>NCCC[N+](=O)[O-].[OH-]  56
C=[N+]([O-])[O-].CN(C)/C=C/S>>C=[N+]([O-])O/C=C\N(C)C.[SH-]  65
C=[N+]([O-])[O-].CSC(=O)C[Si](C)(C)C>>C=[N+]([O-])OC.C[Si](C)(C)CC(=O)[S-]  69
C=[N+]([O-])[O-].NCCO>>C=[N+]([O-])OCCN.[OH-]  89